Loss of dimethylamine: 5 computed examples (electronic energies, gas phase; products apart; closed-shell steps only; ±0.6 kcal/mol)

barrier, reaction energy in kcal/mol
CN(C)CCC1CO1 | C=CC1CO1.CNC | 63.5 | 20.6
CN(C)C(C)(F)C(C)(C)S | C=C(F)C(C)(C)S.CNC | 71.5 | 21.9
CNCCN(C)C | C=CNC.CNC | 72.2 | 15.4
CN(C)CCCF | C=CCF.CNC | 62.3 | 22.3
CCC(O)(COC)N(C)C | CCC(=O)COC.CNC | 41.6 | 11.0